Loss of ethane, calculated barrier (gas phase, electronic energies; closed-shell steps only)

(barrier; kJ/mol)
C=C1CCCB1CC>>C=C1B=CCC1.CC  274 ± 2
CCC/C(CC)=C(\N)CS>>C=C(CC)C(=N)CS.CC  301 ± 3
CC/C(C)=C(/S)CC>>CC.CCC(C)=C=S  315 ± 2
C=C(C)C(O)(O)CC>>C=C(C)C(=O)O.CC  332 ± 2
CCC(=C/Cl)/N=C(/C)N>>CC.CC(=N)N=C=CCl  366 ± 3
CCC(N)C/C(C)=C(/C)O>>C/C(O)=C(\C)CC=N.CC  425 ± 3
C/C=C(/P)C(N)CC>>C/C=C(/P)C=N.CC  433 ± 2
C=CC(C)(CC)C[SiH3]>>C=C/C(C)=C/[SiH3].CC  436 ± 2
CCC(N)C/C(C)=C(/C)O>>C/C(O)=C(C)/C=C/N.CC  455 ± 3
CCC(C)CC(Cl)=C(C)C>>C=CCC(Cl)=C(C)C.CC  484 ± 3